Isomers by computed energy, kcal/mol (gas phase, no zero-point energy; best shapes found; from a machine-learned potential, ±0.5 kcal/mol)

SC1=NC=CCC1 < SC1C=CN=CC1 < SC1CC=CC=N1 < C/C=C\C=N/C=S < C=C/C=C\N=C\S < C1=CN2SC2CC1 < [S-]C1CC=CC=[NH+]1
0.0, 5.9, 6.5, 19.1, 19.2, 23.1, 23.8